Isomers by computed energy, kcal/mol (gas phase, no zero-point energy; best shapes found; machine-learned potential, ±0.4 kcal/mol)

isomer,energy
CC(=O)[C@@H](O)[C@@H](C)O,0.0
C[C@@H](O)[C@@](C)(O)C=O,5.5
C/C(O)=C(\O)C(C)O,14.0
C[C@H]1O[C@@](C)(O)[C@H]1O,14.5
C[C@@H](O)[C@@H]1O[C@]1(C)O,17.8

isomer,energy
C[C@@H](O)[C@@H](O)CC(=O)O,0.0
C[C@H]1OC(O)(O)C[C@@H]1O,7.8
C[C@@H](O)[C@@H]1CC(O)(O)O1,20.9

isomer,energy
CN1NC(=O)OC12C=C2,0.0
C=C=COC(=O)/N=N/C,6.3
CN(N=C=O)C1CC1=O,6.4
C=NNC(=O)OC1=CC1,16.3
C/N=N/C(=O)OC1=CC1,28.9